Easiest reactions found, calculated (electronic energies, gas phase; machine-learned potential, ±0.5 kcal/mol)

Start: ClC1=CCC(Br)=N1

| product | barrier (kcal/mol) | reaction energy (kcal/mol) |
|---|---|---|
| ClC1=NC(Br)C=C1 | 31 | -1 |
| ClC1=NC(Br)=CC1 | 32 | 0 |